[R]C1COCO1: calculated barriers against R (gas phase, no zero-point energy; closed-shell steps only; lowest routes found)

R = benzyl: c1ccc(CC2COCO2)cc1 → COC(C=O)Cc1ccccc1

| R | barrier (kcal/mol) | reaction energy (kcal/mol) |
|---|---|---|
| benzyl | 86.1 ± 2.1 | 6.0 ± 0.5 |
| methoxy | 92.5 ± 2.0 | 9.0 ± 0.3 |
| cyanomethyl | 88.6 ± 2.1 | 6.8 ± 0.6 |
| fluoromethyl | 91.1 ± 2.1 | 7.2 ± 0.5 |
| propargyl | 85.0 ± 2.0 | 6.0 ± 0.3 |
| dimethylamino | 90.7 ± 2.1 | 7.3 ± 0.6 |
| H | 86.1 ± 2.0 | 4.1 ± 0.2 |
| allyl | 86.6 ± 2.0 | 5.5 ± 0.3 |